Calculated reactions (gas phase, electronic energies; products apart; closed-shell steps only; ±0.6 kcal/mol)

CC[N:1]([SH:2])[n:3]1cc([SiH3])oc1=[S:4] → CC/[N:1]=[SH:2]\[S:4]c1oc([SiH3])c[n:3]1 ([2,3] sigmatropic shift): broken N1–N3; formed S2–S4; Ea = 27.0 kcal/mol   reaction energy 6.0 kcal/mol

[SiH3]c1cn([N:3](S)[CH2:2][CH3:1])c(=S)o1 → [CH2:1]=[CH2:2].[SiH3]c1cn([NH:3]S)c(=S)o1 (loss of ethylene): broken C1–H4, C2–N3; formed N3–H4; Ea = 79.0 kcal/mol   reaction energy 23.3 kcal/mol

---

C[C:3](C)(C)[n:1]1ccn[n:2]1 → C[C:3](C)(C)[n:2]1ncc[n:1]1 ([1,5] shift of a group): broken N1–C3; formed N2–C3; Ea = 58.8 kcal/mol   reaction energy -4.7 kcal/mol

C[C:3](C)(C)[n:2]1nnc[cH:1]1 → C[C:3](C)(C)[CH:1]1C=NN=[N:2]1 ([1,5] shift of a group): broken N2–C3; formed C1–C3; Ea = 66.5 kcal/mol   reaction energy 22.7 kcal/mol

CC(C)(C)[n:3]1[cH:2][cH:1][n:5][n:4]1 → CC(C)(C)[N:3]=[C:2]=[CH2:1].[N:4]#[N:5] (loss of nitrogen): broken C1–N5, C2–H6, N3–N4; formed C1–H6; Ea = 69.3 kcal/mol   reaction energy -10.8 kcal/mol

CC(C)(C)[n:3]1[cH:2][cH:1][n:5][n:4]1 → CC(C)(C)[NH:3][C:2]#[CH:1].[N:4]#[N:5] (loss of nitrogen): broken C1–N5, C2–H6, N3–N4; formed N3–H6; Ea = 90.0 kcal/mol   reaction energy 4.1 kcal/mol